Isomers, calculated energies in kJ/mol (gas phase, no zero-point energy; best shapes found; ±1.8 kJ/mol)

CB1N(C)C1(C)N < C=N/C(C)=[NH+]/[BH2-]C < C=NC(C)(N)BC < C=NC(=[NH2+])C[BH2-]C
0, 42, 65, 123

OCCC=S < C1COSC1 < O=S1CCC1
0, 10, 45

CCC(=C=O)CC/C=C\O < C[C@H]1C(=O)[C@H]1CC/C=C\O < C=C[C@H](O)[C@]1(O)C(=C)[C@H]1C < CC1C(O)=C1CCCC=O < CC1C(O)=C1CC/C=C\O < CC1=C(O)[C@]12CC[C@@H]2CO
0, 60, 110, 121, 149, 172

NBN1C=CCNC1 < NBC1=NCNCC1 < C=N/C(BN)=C\CN < N/B=C1/CCNCN1
0, 80, 156, 221